Addition, calculated (gas phase, no zero-point energy; relative to separate molecules; closed-shell steps only)

barrier, reaction energy in kcal/mol
CC1(F)CP1O.NC(=O)N=S → N/C(O)=N/SCC1(F)CP1O: 28 ± 2, -33 ± 2
C/N=N/S.C=C(S)C(C)F → C=NN(S)[C@@](C)(S)[C@H](C)F: 42 ± 1, -16 ± 1
CO[C@@H]1C[C@H]1P.N#CC1=CC1F → CO[C@@H]1C[C@H]1P/N=C/C1=C[C@@H]1F: 78 ± 1, -14 ± 1
C=C1CPSS1.CCOc1onnc1Br → CCOC1(/C=C2/CPSS2)ONN=C1Br: 53 ± 1, 0 ± 1
C=CCC=C=S.N=C1[SiH2]C1O → CC(CC=C=S)NC1=C(O)[SiH2]1: 33 ± 1, -37 ± 1
C/C=N/N.N/C=C(\O)CN → C[C@@H](NN)[C@@H](N)C(=O)CN: 21 ± 1, -17 ± 1
CC1=CC1[SiH3].NCC(N)O → C[C@@]1([C@](N)(O)CN)C[C@@H]1[SiH3]: 72 ± 1, -52 ± 1
CC[SiH2][SiH3].CO/C=C(\C)O → CC[SiH2][SiH2][C@@H](OC)[C@H](C)O: 56 ± 1, -26 ± 1
C1=CCN=C1.N#CCC(N)=S → N=C(CC(N)=S)N1C=C=CC1: 96 ± 1, +48 ± 1
C/N=C(/Cl)C#N.CC[Si](C)(C)S → CC[Si](C)(C)S/N=C/C(Cl)=N\C: 61 ± 2, +2 ± 1
C1=CCN=C1.N#CCC(N)=S → N=C(CC(N)=S)C1C=CC=N1: 27 ± 1, -11 ± 1
C=CP(C)C.C=N/C=N/CN → C=CP(C)CC/N=C\NCN: 41 ± 1, -26 ± 1
C1=CCN=C1.N#CCC(N)=S → N=C(CC(N)=S)n1cccc1: 37 ± 1, -25 ± 1
C/C(P)=C/N.C=NC1CC1=N → C[C@@H](P)[C@H](N)C/N=C1/CC1=N: 38 ± 1, -10 ± 1
NOC(P)=C=S.O=[N+]=C=C[O-] → NOC(=C=S)PO[NH+]=C=C[O-]: 54 ± 2, -2 ± 1